[1,3] hydrogen shift: 25 computed examples (gas phase, no zero-point energy; closed-shell steps only; from a machine-learned potential)

barrier in kcal/mol
CC1=C=C(S)C(C)=C1 → CC1=CC(=S)C(C)=C1: 15.1 ± 2.1
COC(C)C[BH2-]OC1=[NH+]C1(O)O → CO[C@H](C)CBO[C@@H]1NC1(O)O: 21.3 ± 0.8
CSC(=O)C1=[PH]2C=C12 → CSC(=O)C1=P2=C1C2: 23.9 ± 0.6
C[C@H](O)[C@H](O)[C@@H](S)NO → C[C@H](O)[C@H](O)[C@@H]([S-])[NH2+]O: 28.1 ± 0.6
CC/C=C(\S)NC → CC/C=C(\[S-])[NH2+]C: 29.9 ± 0.5
CC1=C=C(S)C(C)=C1 → C=C1C=C(C)C(S)=C1: 35.1 ± 2.1
O=C=NC=C=CO → O=C=N/C=C\C=O: 45.9 ± 0.5
C#CN(CF)[SiH](O)Br → C#C[NH+](CF)[SiH]([O-])Br: 49.3 ± 0.6
CNP/C(C)=C\NF → CNPC(C)/C=N/F: 51.0 ± 0.6
O/C(S)=C1/CNCCC1=S → OC(=S)C1CNCCC1=S: 59.0 ± 0.7
C/C=C(/O)C(C)F → CCC(=O)C(C)F: 59.1 ± 0.5
C/C=C(\OC)C(C)C(=S)Cl → C/C=C(OC)/C(C)=C(/S)Cl: 59.4 ± 0.7
C/C=C(/NN)N(C=O)CC → CC/C(=N/N)N(C=O)CC: 61.2 ± 0.7
NC1=CC=C=C1N=C=O → N=C1CC=C=C1N=C=O: 65.2 ± 2.1
CN/C(CO)=C(\C)N(C)C → [CH2-]/C(=C(/CO)NC)[NH+](C)C: 66.1 ± 0.7
C/C=C(\CBr)C(C)=O → C=C(O)/C(=C/C)CBr: 67.4 ± 0.6
NOC(O)(O)CCC/C=C\O → NOC(O)(O)CCCCC=O: 69.7 ± 0.8
CC/C(=C/CN(C)S)C(C)=O → C=C(O)/C(=C\CN(C)S)CC: 70.2 ± 0.8
O=C1N=CCC1C=S → OC1=C(C=S)CC=N1: 71.7 ± 0.6
CC1=N[C@H](C)C[C@@H]1O → C=C1N[C@H](C)C[C@@H]1O: 72.0 ± 0.6
C[C@H]1CN[C@H](C=N)C1 → CC1CN/C(=C/N)C1: 75.4 ± 0.6
CC1=C(N)C[C@H](Br)[C@@H]1[SiH3] → C[C@H]1C(=N)C[C@H](Br)[C@@H]1[SiH3]: 75.5 ± 0.6
CC(C)[C@H]1NC[C@]1(C)Br → C[C-](C)[C@H]1[NH2+]C[C@]1(C)Br: 77.1 ± 0.6
O=C1C[C@](S)(Cl)C[C@@H]1CBr → OC1=C(CBr)CC(S)(Cl)C1: 80.7 ± 0.7
C[C@H]1[C@H](F)[C@H](F)C2=NCN[C@@H]21 → C[C@@H]1[C@H]2NCNC2=C(F)[C@H]1F: 104.7 ± 0.8